Easiest reactions found, calculated (gas phase, electronic energies; products apart; ±0.6 kcal/mol)

reaction, barrier, reaction energy (kcal/mol)
CSNC(Cl)C(C)C -> CS/N=C\C(C)C.Cl | 24 | 14
CSNC(Cl)C(C)C -> CS/N=C/C(C)C.Cl | 29 | 14
CSNC(Cl)C(C)C -> CSN[C@H](C)[C@H](C)Cl | 66 | 2